Loss of methane, calculated (gas phase, electronic energies; products apart, ions in contact; closed-shell steps only)

barrier, reaction energy in kcal/mol
- CC(=O)CC(CO)CO → C.O=C1CC(CO)CO1: 74 ± 1, -4 ± 1
- CC(C)(N)/C(=C\C=O)CO → C.C/C(N)=C(/C=C=O)CO: 77 ± 2, +13 ± 1
- C/[S+]=C\OC(C)(C)C → C.CS[C][O+]=C(C)C: 90 ± 1, +68 ± 1
- CC/C(OC)=C(/C)O → C.CCC(=C=O)OC: 93 ± 1, +23 ± 1
- CN/C=C(\C)N → C.CNC=C=N: 105 ± 1, +30 ± 1
- CCCC(CO)OC → C.COC1CCOC1: 110 ± 2, +11 ± 1